Computed reactant, transition state and product (gas phase, electronic energies; machine-learned potential, ±2 kJ/mol)

CC(C)(CCBr)NN → Br.C=CC(C)(C)NN (loss of hydrogen bromide)

21
reactant, positions in Å
C 0.44 0.70 -1.52
C -0.21 -0.08 -0.38
C -1.64 0.39 -0.18
C 0.58 0.02 0.93
C 0.83 1.41 1.50
Br 2.44 2.27 0.79
N -0.25 -1.48 -0.85
N -0.75 -2.37 0.15
H 1.47 0.39 -1.67
H 0.45 1.77 -1.30
H -0.12 0.54 -2.43
H -2.19 0.30 -1.12
H -1.68 1.43 0.14
H -2.14 -0.23 0.56
H 0.02 -0.54 1.69
H 1.55 -0.48 0.81
H 0.02 2.10 1.29
H 1.00 1.37 2.57
H 0.69 -1.75 -1.12
H -1.24 -3.11 -0.33
H -0.00 -2.79 0.69

21
transition state, 226 kJ/mol above the reactant
C 0.08 0.90 -1.42
C -0.43 -0.03 -0.33
C -1.93 0.14 -0.13
C 0.26 0.22 1.00
C 0.82 1.44 1.38
Br 3.39 0.89 0.71
N -0.17 -1.40 -0.81
N -0.43 -2.38 0.20
H 1.17 0.86 -1.50
H -0.21 1.93 -1.22
H -0.36 0.60 -2.37
H -2.44 -0.03 -1.08
H -2.16 1.15 0.22
H -2.30 -0.58 0.60
H 0.03 -0.48 1.80
H 1.48 0.11 0.84
H 0.93 2.26 0.69
H 1.17 1.60 2.39
H 0.79 -1.46 -1.12
H -0.85 -3.17 -0.25
H 0.43 -2.69 0.63

21
product, 60 kJ/mol relative to the reactant
C -0.24 1.18 -1.32
C -0.55 0.10 -0.30
C -2.06 -0.09 -0.17
C 0.01 0.41 1.07
C 0.69 1.51 1.42
Br 3.46 -0.90 0.51
N 0.02 -1.15 -0.84
N -0.07 -2.24 0.09
H 0.84 1.31 -1.45
H -0.67 2.13 -1.03
H -0.66 0.88 -2.28
H -2.48 -0.32 -1.14
H -2.52 0.81 0.22
H -2.27 -0.92 0.51
H -0.18 -0.35 1.82
H 2.39 -0.03 0.90
H 0.91 2.31 0.73
H 1.04 1.64 2.44
H 1.00 -0.98 -1.07
H -0.23 -3.07 -0.46
H 0.80 -2.36 0.59

Changing bonds at start, saddle and product (Å; atoms numbered as listed): C4-H16 1.09, 1.23, 2.42; C5-Br6 1.96, 2.71, 3.78; Br6-H16 2.89, 2.07, 1.43